Lowest calculated barriers found (electronic energies, gas phase; products apart; closed-shell steps only)

Reactions of CSC(O)(F)OC=O

| product | reaction energy (eV) | barrier (eV) | kind |
|---|---|---|---|
| CSC(=O)F.O=CO | -0.27 ± 0.03 | 0.61 ± 0.02 | loss of formic acid |
| CSC(=O)OC=O.F | -0.13 ± 0.02 | 1.65 ± 0.02 | loss of hydrogen fluoride |
| CSC=O.O=C(O)F | -0.14 ± 0.02 | 1.70 ± 0.02 |  |
| CS.O=COC(=O)F | 0.39 ± 0.02 | 1.89 ± 0.02 | loss of methanethiol |

Reactions of CC1=NCC(F)=C1N

| product | reaction energy (eV) | barrier (eV) | kind |
|---|---|---|---|
| CC1=C(N)C(F)C=N1 | 0.31 ± 0.02 | 1.70 ± 0.02 | [1,5] hydrogen shift |
| C=C1NCC(F)=C1N | 0.33 ± 0.02 | 3.10 ± 0.02 | [1,3] hydrogen shift |

Reactions of CC(C)(O)/N=C\O

| product | reaction energy (eV) | barrier (eV) | kind |
|---|---|---|---|
| CC(C)=NC=O.O | 0.46 ± 0.02 | 1.00 ± 0.02 | loss of water |
| C.C/C(O)=N/C=O | 0.02 ± 0.02 | 2.69 ± 0.02 | loss of methane |
| C.CC(=O)/N=C\O | 0.02 ± 0.02 | 3.47 ± 0.02 | loss of methane |

Reactions of C[C@H]1OC[C@@H]2[C@H](O)N[C@]12C

| product | reaction energy (eV) | barrier (eV) | kind |
|---|---|---|---|
| C[C@H]1OC[C@H](C=O)[C@]1(C)N | -0.34 ± 0.03 | 1.77 ± 0.03 |  |
| C[C@H]1OCC[C@]1(C)NC=O | -0.95 ± 0.03 | 3.62 ± 0.03 |  |

Reactions of CC1SCC(=O)C1(C)C

| product | reaction energy (eV) | barrier (eV) | kind |
|---|---|---|---|
| C=CC(C)(C)C(=O)CS | 0.97 ± 0.03 | 3.01 ± 0.03 |  |
| CC1SC=C(O)C1(C)C | 0.48 ± 0.03 | 3.13 ± 0.03 | [1,3] hydrogen shift |
| CCC(C)(C)C(=O)C=S | 1.07 ± 0.03 | 3.24 ± 0.09 |  |
| CC1(C)[C@@]2(C)SC[C@@]12O | 1.68 ± 0.03 | 3.66 ± 0.09 |  |
| CC=C(C)C.O=CC=S | 2.13 ± 0.03 | 3.74 ± 0.09 |  |

Reactions of P/C=C/CSCl

| product | reaction energy (eV) | barrier (eV) | kind |
|---|---|---|---|
| C=CC(P)SCl | 0.05 ± 0.02 | 1.53 ± 0.02 | [1,3] shift of a group |
| C=CC=P.SCl | 0.94 ± 0.02 | 2.51 ± 0.09 |  |
| Cl.P/C=C/C=S | 0.39 ± 0.02 | 2.52 ± 0.02 | loss of hydrogen chloride |

Reactions of CC(O)ONCC1=C2[CH-][S+]21

| product | reaction energy (eV) | barrier (eV) | kind |
|---|---|---|---|
| CC(O)ONCC#CC=S | -2.76 ± 0.03 | 0.36 ± 0.09 |  |
| C#CC(=S)CNOC(C)O | -2.77 ± 0.03 | 0.46 ± 0.09 |  |

Reactions of COC1=NCC(C2CC2)=CC1

| product | reaction energy (eV) | barrier (eV) | kind |
|---|---|---|---|
| C/C=C/C1=CCC(OC)=NC1 | -0.49 ± 0.03 | 2.69 ± 0.09 |  |
| C=C(C)C1=CCC(OC)=NC1 | -0.47 ± 0.03 | 3.11 ± 0.09 |  |
| CO[C@H]1C=C[C@]2(C3CC3)CN12 | 1.26 ± 0.03 | 3.18 ± 0.04 |  |
| CO[C@H]1C=C[C@@]2(C3CC3)CN12 | 1.36 ± 0.03 | 3.64 ± 0.03 |  |